Ring closure (ring of 5), calculated barrier and reaction energy (electronic energies, gas phase; closed-shell steps only)

barrier, reaction energy in kJ/mol
C/C(=C/N)C(=C=N)CCl>>CC1=C[NH2+]C([NH-])=C1CCl  65 ± 3  29 ± 3
C=C(C)SCN=O>>CC1=[S+]CN([O-])C1  107 ± 2  81 ± 9
CC(=O)NCC(=N)[O-]>>CC1([O-])NCC(=O)N1  93 ± 2  68 ± 3
S=C=NC=S>>[c-]1ncs[s+]1  94 ± 2  92 ± 2
O=[N+]([O-])O/C=C/C=C1\C=CC=[O+]1>>O=[N+]([O-])O[C@@H]1C=CC2=[O+]C=C[C@@H]21  372 ± 4  72 ± 4
O=C=C1CN1C=S>>[O-]C1=C2C[N+]2=CS1  8 ± 2  2 ± 2